Calculated reactions (gas phase, no zero-point energy; relative to separate molecules; closed-shell steps only)

Reactions of FC(F)(F)OC1CO1.O=CO
- O=COC(CO)OC(F)(F)F: barrier 151 ± 3 kJ/mol
- O[C@H]1OC[C@@H](OC(F)(F)F)O1: barrier 221 ± 3 kJ/mol

* * *

Reactions of NCCC1=CCCCN1CBr
- C=C.C=C/C(CCN)=N/CBr: barrier 279 ± 3 kJ/mol  (retro-[4+2] cycloaddition)
- BrCN1CCC[C@H]2NCC[C@@H]21: barrier 360 ± 3 kJ/mol
- C=CC(CCN)N(C=C)CBr: barrier 422 ± 3 kJ/mol

* * *

Reactions of CN1CC1(C)C=N
- C=NC/C(C)=C\N: barrier 132 ± 2 kJ/mol
- CC1=CNCN1C: barrier 165 ± 2 kJ/mol  ([1,3] shift of a group)
- C=NC/C(C)=C/N: barrier 248 ± 2 kJ/mol
- C[NH+]1CC1(C)[C-]=N: barrier 255 ± 2 kJ/mol  ([1,3] hydrogen shift)
- C#N.CC1CN1C: barrier 446 ± 9 kJ/mol  (loss of hydrogen cyanide)

* * *

Reactions of Nc1ccc([C@H]2O[C@@H]2c2ccncc2)cc1
- Nc1ccc(CC(=O)c2ccncc2)cc1: barrier 208 ± 10 kJ/mol

* * *

Reactions of O=C1O[C@](S)(Cl)[C@@H]2C=C12
- Cl.O=C1OC(=S)C2C=C12: barrier 133 ± 3 kJ/mol  (loss of hydrogen chloride)
- O=C(S)Cl.O=C=C1C=C1: barrier 184 ± 3 kJ/mol  (retro-[4+2] cycloaddition)

* * *

Reactions of C#N.NCC1CO1
- N=CNCC1CO1: barrier 212 ± 2 kJ/mol  (addition)
- N=C[C@H]1O[C@H]1CN: barrier 398 ± 2 kJ/mol  (addition)

* * *

Reactions of O=N/C(Cl)=C1/CC(=O)O1
- C=C=O.O=C=C(Cl)N=O: barrier 149 ± 3 kJ/mol  (retro-[2+2] cycloaddition)

* * *

Reactions of CN1CCC(=O)C1
- C=NCCC(=C)O: barrier 285 ± 2 kJ/mol
- C=CN(C)CC=O: barrier 294 ± 2 kJ/mol
- CN1CC=C(O)C1: barrier 326 ± 2 kJ/mol  ([1,3] hydrogen shift)
- CN1C=C(O)CC1: barrier 339 ± 2 kJ/mol  ([1,3] hydrogen shift)
- CN(C)CC=C=O: barrier 374 ± 2 kJ/mol
- OC12CCN(C1)C2: barrier 413 ± 2 kJ/mol

* * *

Reactions of COC[C@H]1O[C@@H]1CN
- COCC(=O)CCN: barrier 250 ± 9 kJ/mol
- CO/C=C/C(O)CN: barrier 262 ± 2 kJ/mol
- COCC(C=O)CN: barrier 263 ± 9 kJ/mol
- COCC(O)/C=C\N: barrier 265 ± 2 kJ/mol
- COCCC(=O)CN: barrier 273 ± 9 kJ/mol
- COCC1O[C-]1C[NH3+]: barrier 309 ± 2 kJ/mol  ([1,3] hydrogen shift)
- CO[C@H]1CO[C@@H]1CN: barrier 313 ± 2 kJ/mol
- C=COC(CN)OC: barrier 331 ± 2 kJ/mol

* * *

Reactions of C1=CCC=C1.OCC1CO1
- C1=C[C@H](OC[C@@H]2CO2)CC1: barrier 216 ± 2 kJ/mol  (addition)
- O[C@H]([C@H]1C=CCC1)[C@@H]1CO1: barrier 223 ± 9 kJ/mol  (addition)
- OC[C@]1([C@@H]2C=CCC2)CO1: barrier 226 ± 2 kJ/mol  (addition)
- C1=C[C@H](OC[C@H]2CO2)CC1: barrier 227 ± 2 kJ/mol  (addition)
- OC[C@]1([C@H]2C=CCC2)CO1: barrier 228 ± 2 kJ/mol  (addition)
- OC[C@H]1O[C@@H]1[C@H]1C=CCC1: barrier 228 ± 2 kJ/mol  (addition)
- OC[C@H]1O[C@H]1[C@@H]1C=CCC1: barrier 232 ± 2 kJ/mol  (addition)
- OC[C@H]1C[C@@H]2C=C[C@@H](C2)O1: barrier 244 ± 2 kJ/mol

* * *

Reactions of CC#CC1CO1.O=CO
- C=C=C(C(O)O)C1CO1: barrier 168 ± 2 kJ/mol  (addition)
- CC#C[C@H]1CO[C@@H](O)O1: barrier 202 ± 2 kJ/mol
- C/C(=C\C1CO1)OC=O: barrier 218 ± 2 kJ/mol  (addition)
- C/C=C(/OC=O)C1CO1: barrier 222 ± 2 kJ/mol  (addition)
- C=C=C(OCO)C1CO1: barrier 241 ± 2 kJ/mol  (addition)
- CC(=C=C1CO1)OCO: barrier 246 ± 2 kJ/mol  (addition)

* * *

Reactions of C/N=C1\CNC(C)=CS1
- C=N[C-]1C[NH2+]C(C)=CS1: barrier 249 ± 3 kJ/mol  ([1,5] hydrogen shift)
- C=C=NC.CC(=N)C=S: barrier 291 ± 3 kJ/mol  (retro-[4+2] cycloaddition)
- C=N[C@]12CN[C@@H](C)[C@H]1S2: barrier 311 ± 3 kJ/mol
- C[N-]C1=CNC(C)C=[S+]1: barrier 325 ± 9 kJ/mol  (hydrogen shift)
- CNC12CN1C(C)=CS2: barrier 346 ± 3 kJ/mol
- C=N/C(C)=C\S/C=N/C: barrier 435 ± 3 kJ/mol